Computed reactions, easiest found (gas phase, electronic energies; reactants and products apart; closed-shell steps only; from a machine-learned potential)

Reactions of CCCC#N.[CH2-][S+](C)C
1. [CH2-][S+](C)CC(=N)CCC; reaction energy -4.9 ± 0.6 kcal/mol, barrier 20.0 ± 0.6 kcal/mol

* * *

Reactions of CN[C@H]1[C@H](C)[C@@H]2CC[C@@H]21
1. C/N=C/C(C)C1CCC1; reaction energy -12.7 ± 0.6 kcal/mol, barrier 60.0 ± 2.1 kcal/mol
2. CNC[C@H](C)[C@H]1C=CC1; reaction energy 1.0 ± 0.6 kcal/mol, barrier 66.6 ± 0.6 kcal/mol
3. C=C.CN[C@@H]1C=C[C@H]1C; reaction energy 24.4 ± 0.6 kcal/mol, barrier 67.0 ± 2.1 kcal/mol
4. C=CC(NC)C1CCC1; reaction energy -2.8 ± 0.6 kcal/mol, barrier 67.2 ± 2.1 kcal/mol

* * *

Reactions of C=C(C)/C(F)=C(/F)C#CBr
1. CC1=C(F)C(F)=C=C(Br)C1; reaction energy -2.9 ± 0.8 kcal/mol, barrier 30.9 ± 0.7 kcal/mol
2. CC1=C(F)C(F)(C#CBr)C1; reaction energy 4.9 ± 0.7 kcal/mol, barrier 39.2 ± 0.7 kcal/mol

* * *

Reactions of N=C(O)C(N)=O.S=CC1CN1
1. NC(=O)C(=O)N[C@H](S)[C@H]1CN1; reaction energy -30.7 ± 0.8 kcal/mol, barrier 16.4 ± 0.8 kcal/mol
2. NC(=O)C(N)(O)S/C=C1\CN1; reaction energy 1.4 ± 0.8 kcal/mol, barrier 35.4 ± 0.8 kcal/mol
3. N=C(O[C@H](S)[C@H]1CN1)C(N)=O; reaction energy -12.3 ± 0.8 kcal/mol, barrier 40.1 ± 0.8 kcal/mol

* * *

Reactions of O=[N+]([O-])COC(F)(F)F
1. O=NOCOC(F)(F)F; reaction energy -4.5 ± 0.6 kcal/mol, barrier 61.8 ± 0.6 kcal/mol
2. [O-]/[N+](O)=C\OC(F)(F)F; reaction energy 16.6 ± 0.6 kcal/mol, barrier 62.9 ± 0.6 kcal/mol
3. F.[O-][N+]1=COC(F)(F)O1; reaction energy 22.5 ± 0.6 kcal/mol, barrier 77.8 ± 0.6 kcal/mol

* * *

Reactions of CC(C)[C@H]1PC[C@@H]2S[C@]21Cl
1. CC(C)C1PCC=[S+][C-]1Cl; reaction energy -2.6 ± 0.7 kcal/mol, barrier 17.6 ± 0.7 kcal/mol

* * *

Reactions of C=CC(F)N=O.OC/C=C/CF
1. C[C@H]([C@H](/C=C/F)CO)[C@H](F)N=O; reaction energy -26.0 ± 0.8 kcal/mol, barrier 37.5 ± 0.8 kcal/mol
2. O=NC(F)CCOC/C=C/CF; reaction energy -18.6 ± 0.8 kcal/mol, barrier 53.6 ± 0.8 kcal/mol
3. O=N[C@H](F)[C@H]1CC[C@H](F)[C@H]1CO; reaction energy -45.3 ± 0.8 kcal/mol, barrier 82.8 ± 0.9 kcal/mol

* * *

Reactions of C[C@]1(O)CCB2C[C@H]21
1. CC1=CCB(O)CC1; reaction energy -77.1 ± 0.6 kcal/mol, barrier 33.9 ± 0.6 kcal/mol
2. CC1(O)C=CBCC1; reaction energy -29.6 ± 0.6 kcal/mol, barrier 37.4 ± 0.6 kcal/mol
3. C/C=B/CCC(C)=O; reaction energy -4.5 ± 0.6 kcal/mol, barrier 55.0 ± 0.6 kcal/mol
4. CC1=CCB2CC21.O; reaction energy 12.3 ± 0.6 kcal/mol, barrier 63.4 ± 0.6 kcal/mol
5. C=C1CCB2CC21.O; reaction energy 12.8 ± 0.6 kcal/mol, barrier 64.5 ± 0.6 kcal/mol
6. CC1=[O+][B-]2(CC1)CC2; reaction energy -25.6 ± 0.6 kcal/mol, barrier 67.0 ± 0.6 kcal/mol
7. C.O=C1CCB2CC21; reaction energy 3.7 ± 0.6 kcal/mol, barrier 89.2 ± 0.6 kcal/mol